Calculated reactions, lowest barriers found (gas phase, electronic energies; reactants and products apart; closed-shell steps only; machine-learned potential)

reactant: CCC1(O)CN=C1Cl
product: C=N/C(Cl)=C(/O)CC
barrier: 135 ± 2 kJ/mol
reaction energy: -39 ± 2 kJ/mol

reactant: CCC1(O)CN=C1Cl
product: C=N/C(Cl)=C(\O)CC
barrier: 182 ± 2 kJ/mol
reaction energy: -42 ± 2 kJ/mol

reactant: CCC1(O)CN=C1Cl
product: CCC(=O)CN[C]Cl
barrier: 256 ± 2 kJ/mol
reaction energy: 46 ± 2 kJ/mol

reactant: CCC1(O)CN=C1Cl
product: C/C=C1/CN=C1Cl.O
barrier: 319 ± 2 kJ/mol
reaction energy: 59 ± 2 kJ/mol

reactant: CC(=O)COCOCC=O
product: C=C(C)O.O=CCOC=O
barrier: 247 ± 2 kJ/mol
reaction energy: -13 ± 2 kJ/mol

reactant: CC(=O)COCOCC=O
product: C=CO.CC(=O)COC=O
barrier: 251 ± 2 kJ/mol
reaction energy: -25 ± 2 kJ/mol

reactant: CC(=O)COCOCC=O
product: CC(=O)COCO/C=C/O
barrier: 301 ± 2 kJ/mol
reaction energy: 46 ± 2 kJ/mol

reactant: CC(=O)COCOCC=O
product: COCC(C)=O.O=CC=O
barrier: 323 ± 2 kJ/mol
reaction energy: 60 ± 2 kJ/mol

reactant: CC(=O)COCOCC=O
product: C=C=O.CC(=O)COCO
barrier: 368 ± 2 kJ/mol
reaction energy: 36 ± 2 kJ/mol

reactant: CC(=O)COCOCC=O
product: CC(=O)CO[C@H]1OC[C@@H]1O
barrier: 377 ± 2 kJ/mol
reaction energy: 18 ± 2 kJ/mol

reactant: O=C/C=C\CC=O
product: O=C/C=C\C=C/O
barrier: 115 ± 1 kJ/mol
reaction energy: 6 ± 1 kJ/mol

reactant: O=C/C=C\CC=O
product: C=C/C=C\OC=O
barrier: 160 ± 1 kJ/mol
reaction energy: -13 ± 1 kJ/mol

reactant: O=C/C=C\CC=O
product: O=C=C[C@H]1C[C@H]1O
barrier: 224 ± 1 kJ/mol
reaction energy: 78 ± 1 kJ/mol

reactant: O=C/C=C\CC=O
product: O=C1CCC=CO1
barrier: 232 ± 1 kJ/mol
reaction energy: -93 ± 1 kJ/mol

reactant: O=C/C=C\CC=O
product: O=C1CC=CCO1
barrier: 233 ± 1 kJ/mol
reaction energy: -79 ± 1 kJ/mol

reactant: O=C/C=C\CC=O
product: O=C=CC1CCO1
barrier: 275 ± 1 kJ/mol
reaction energy: 81 ± 1 kJ/mol

reactant: COC(=O)/C=C\C(N)C=O
product: CO/C(O)=C/C=C(/N)C=O
barrier: 134 ± 3 kJ/mol
reaction energy: 63 ± 3 kJ/mol

reactant: COC(=O)/C=C\C(N)C=O
product: COC(=O)/C=C\C(N)=C/O
barrier: 147 ± 3 kJ/mol
reaction energy: 16 ± 3 kJ/mol

reactant: COC(=O)/C=C\C(N)C=O
product: COC(=O)/C=C\C(O)C=N
barrier: 174 ± 3 kJ/mol
reaction energy: 12 ± 3 kJ/mol

reactant: COC(=O)/C=C\C(N)C=O
product: CO[C@]12OCC(N)=C[C@H]1O2
barrier: 217 ± 3 kJ/mol
reaction energy: 115 ± 3 kJ/mol

reactant: COC(=O)/C=C\C(N)C=O
product: COC1=CCC(N)C(=O)O1
barrier: 270 ± 3 kJ/mol
reaction energy: -8 ± 3 kJ/mol

reactant: C=CCCOCOC.CN=[N+]=[N-]
product: COCOCCC1CN=NN1C
barrier: 65 ± 4 kJ/mol
reaction energy: -130 ± 4 kJ/mol

reactant: C=CCCOCOC.CN=[N+]=[N-]
product: C=CCCON(COC)/N=N/C
barrier: 351 ± 4 kJ/mol
reaction energy: 91 ± 4 kJ/mol

reactant: C=COC.COCOCO
product: COCCOCOCOC
barrier: 281 ± 2 kJ/mol
reaction energy: -32 ± 2 kJ/mol

reactant: C=COC.COCOCO
product: COC(CCOCO)OC
barrier: 368 ± 2 kJ/mol
reaction energy: -93 ± 2 kJ/mol